Calculated reactions and barriers (gas phase, electronic energies; products apart; machine-learned potential, ±0.8 kcal/mol)

reactant: C=C(C)[C@H]1[C@H](Cl)CC[C@:1]1([NH2:2])[OH:3]
product: C=C(C)[C@H]1[C@H](Cl)CC[C:1]1=[O:3].[NH3:2]
bonds: broken C1–N2, O3–H4; formed N2–H4
barrier: 42.9 kcal/mol
reaction energy: 6.8 kcal/mol

reactant: C=C(C)[C@H]1[C@H](Cl)CC[C@:1]1([NH2:2])[OH:3]
product: C=C(C)[C@H]1[C@H](Cl)CC[C:1]1=[NH:2].[OH2:3]
bonds: broken C1–O3, N2–H4; formed O3–H4
barrier: 60.3 kcal/mol
reaction energy: 10.1 kcal/mol